Isomers, calculated energies in kcal/mol (electronic energies, gas phase; best shapes found)

C[C@@]12CC[N+]([S-])=C[C@@H]1O2 < CC1=C([O-])C=[N+](S)CC1 < CC12CCN(S)C=C1O2 < CC12CC[N+]1(S)C=C2[O-]
0.0, 12.8 ± 0.6, 32.8 ± 0.6, 36.6 ± 0.6

---

CC(=N)C1=CCC=C1 < C=C(N)C1=CC=CC1 < C=C(N)C1=CCC=C1 < NC1=C2C=CCC2C1
0.0, 2.6 ± 0.6, 3.3 ± 0.6, 28.6 ± 0.6

---

C#C/C(C)=C/C(N)=O < C#CC(=C)C(O)C=N < C#CC(=C)[C@@H]1O[C@H]1N
0.0, 27.3 ± 0.6, 39.7 ± 0.6

---

C[C@@H]1C=CO[C@@H]2C[C@H]1[SiH2]2 < C#C[C@@H](C)[C@@H](C)[SiH2]C=O < C#C[C@@H](C)[C@H]1C[C@@H](O)[SiH2]1 < C#C[C@@H](C)[C@H]([SiH2-])CC=[OH+]
0.0, 18.6 ± 0.6, 24.2 ± 0.6, 82.0 ± 2.1

---

CSC1=C(O)[C@@H](C)CN[Si@@H]1O < CSC1=C(O)C(C)CN1[SiH2]O < CSC1=C(O)C(C)CN(O)[SiH2]1 < CCCN(O)[SiH2]C(=C=O)SC
0.0, 25.2 ± 0.8, 82.7 ± 0.8, 94.5 ± 0.8

---

C=C1COCC(N[SiH2]F)C1 < C=C1CO[C@@H](F)[C@@H](N[SiH3])C1 < F[C@@H]1OC[C@H]2C[SiH2]N[C@H]1C2 < C=C(C)COC(F)/C=N\[SiH3]
0.0, 48.6 ± 0.7, 67.7 ± 0.7, 71.7 ± 0.7

---

Cc1sccc1F < C=C1SCC=C1F < C=C/C(F)=C1/CS1 < C=CC1(F)SC1=C < C=C=C(F)/C=C\S < C=CC1(F)CC1=S
0.0, 15.1 ± 0.5, 42.1 ± 0.5, 43.6 ± 0.5, 52.0 ± 0.5, 58.0 ± 0.5

---

CC(=O)C/C(=C/N)CC(N)=S < N/C=C1/CC(=O)CSC(N)C1 < C=C(O)C/C(=C/N)CC(N)=S < C=C(O)C[C@@]1(C=N)C[C@]1(N)S
0.0, 9.5 ± 0.8, 13.0 ± 0.8, 42.9 ± 0.8

---

C[C@@H]1OCC[C@@]1(C)NC=O < C[C@@H]1OC[C@@H](C=O)[C@@]1(C)N < C[C@@H]1OC[C@H]2[C@@H](O)N[C@@]12C
0.0, 14.0 ± 0.7, 21.9 ± 0.7

---

CO/C=C1\CCCN1 < C=N/C(=C/OC)CC < CC/C(=N\C)C1CO1 < CCC1=NCC1OC
0.0, 11.9 ± 0.6, 12.7 ± 0.6, 13.4 ± 0.6